Calculated reactions, lowest barriers found (gas phase, electronic energies; products apart; closed-shell steps only)

product, reaction energy, barrier (kcal/mol)

# CC1=NCOC(C)(C)C1
C=NC(=C)C.CC(C)=O	30.0 ± 0.6	52.9 ± 0.6
C=C1CC(C)(C)OCN1	8.5 ± 0.6	68.6 ± 0.6
CC(C)=C/C(C)=N\CO	16.5 ± 0.6	70.0 ± 0.6
C=C(C)C/C(C)=N\CO	18.9 ± 0.6	71.5 ± 0.6
CC1=CC(C)(C)OCN1	4.6 ± 0.6	80.2 ± 0.6
C.CC1=CC(C)=NCO1	14.4 ± 0.6	100.8 ± 0.7

# C/C(CCN)=N/N
C=C(C)NN.C=N	33.5 ± 0.5	53.9 ± 0.5
C=C/C(C)=N\N.N	13.8 ± 0.5	65.9 ± 0.5
C=C(C)N=N.CN	32.7 ± 0.5	70.8 ± 2.1
CC1(N=N)CC1.N	30.5 ± 0.5	71.3 ± 0.5
CC1(NN)CCN1	16.6 ± 0.5	73.4 ± 0.5

# NCCC(F)CN
F.NC/C=C/CN	16.1 ± 0.5	57.3 ± 0.5
C=CCN.C=N.F	39.1 ± 0.5	58.5 ± 0.6
F.N/C=C/CCN	11.1 ± 0.5	63.0 ± 0.5
F.N/C=C\CCN	9.3 ± 0.5	63.7 ± 0.5
C=CC(F)CN.N	15.7 ± 0.5	66.7 ± 0.5
NCC[C-](F)C[NH3+]	71.1 ± 0.5	73.3 ± 0.5
C=N.CC(F)CN	20.9 ± 0.5	109.0 ± 0.5